Addition, calculated (gas phase, no zero-point energy; relative to separate molecules; closed-shell steps only; machine-learned potential)

barrier, reaction energy in kcal/mol
C/C=C/CCl.CC(=O)O>>CC(/C=C/Cl)C(C)(O)O  46.3 ± 0.6  +1.1 ± 0.6
CC(C)/C=C\CCl.O>>CC(C)C(O)CCCl  56.3 ± 0.6  -15.3 ± 0.6
S/C=C\CCl.[SiH4]>>[SiH3]C(CS)CCl  51.9 ± 0.4  -29.2 ± 0.4
ClC/C=C/c1ccco1.[SiH4]>>[SiH3]C1(/C=C/CCl)C=CCO1  39.7 ± 0.7  -1.1 ± 0.7
S/C=C/CCl.[N-]=[N+]=N>>[N-]=[N+](N)S/C=C/CCl  38.0 ± 0.6  +15.0 ± 0.6
FC(F)/C=C\CCl.c1ccoc1>>FC(F)C[C@H](CCl)[C@@H]1[C]OC=C1  83.9 ± 0.9  +29.5 ± 0.8
C=C/C=C/OC.O=C(O)C/C=C\CCl>>CO/C=C/[C@H](C)[C@H](/C=C/C(=O)O)CCl  33.0 ± 1.0  -23.0 ± 1.0
CO/C=C/CCl.NO>>COCC(CCl)ON  57.6 ± 0.6  -13.1 ± 0.6
C=CCCl.CC(=O)O>>CC(O)(O)C/C=C/Cl  44.0 ± 0.6  -1.3 ± 0.6
N#Cc1ccc(/C=C/CCl)cc1.O>>N#CC1=CC(O)/C(=C\CCCl)C=C1  69.1 ± 0.9  +19.0 ± 0.9
C=CC(O)SP.OCCCO>>C[C@H](OCCCO)[C@H](O)SP  53.5 ± 0.8  -18.6 ± 0.8
C=COC.CS(=O)(=O)/C=C/CCl>>C=S(=O)(/C=C/CCl)OC(C)OC  51.8 ± 0.9  +26.2 ± 0.8
Cl.O=C(O)C/C=C\CCl>>O=C(O)CC(Cl)CCCl  36.8 ± 0.6  -21.1 ± 0.6
S.S/C=C\CCl>>SCC(S)CCl  51.6 ± 0.4  -20.7 ± 0.4
O=CO.OB(O)/C=C/CCl>>O=COC(CCl)CB(O)O  32.5 ± 0.7  -15.7 ± 0.7
C=COC.COC/C=C\CCl>>CO/C=C/C(CCl)CCOC  43.2 ± 0.8  -26.2 ± 0.8
C=CO.[SiH3]/C=C\CCl>>OCCC([SiH3])/C=C/Cl  39.4 ± 0.6  -20.1 ± 0.6
FC(F)(F)O/C=C/CCl.O=CO>>OC(O)/C(=C\CCl)OC(F)(F)F  76.4 ± 0.8  +1.6 ± 0.8
ClC/C=C/Br.F>>FC(CCl)CBr  49.8 ± 0.4  -15.8 ± 0.4
CS/C=C\CCl.P>>CSCC(P)CCl  46.8 ± 0.5  -24.0 ± 0.5
COc1ccc(/C=C/CCl)cc1.NN>>COC1=CC(NN)/C(=C\CCCl)C=C1  44.4 ± 1.1  +8.4 ± 1.0
C#N.ClC/C=C/C1CC1>>N=CC(/C=C\Cl)C1CC1  39.9 ± 0.6  -6.5 ± 0.6
NC(=O)/C=C/CCl.P>>NC(=O)CC(P)CCl  41.5 ± 0.6  -24.0 ± 0.6
FC/C=C/CCl.OO>>OOC(CF)CCCl  45.7 ± 0.6  -20.3 ± 0.6
F/C=C/CCl.c1cc[nH]c1>>F[C@H](/C=C/Cl)[C@H]1C=CNC1  49.5 ± 0.7  +0.1 ± 0.7